[4+2] cycloaddition, calculated (electronic energies, gas phase; relative to separate molecules; from a machine-learned potential)

reaction energy, barrier in kJ/mol
C1=CCNSC=1.C=C/C=C(\C)S | C[C@@]1(S)C=CCC2=CCNS[C@H]21 | -317 ± 4 | 61 ± 4
C1=C2CN=C2C1.CC(=O)/N=C/S | CC1=N[C@@H](S)[C@@]23CN=C2C[C@H]3O1 | -220 ± 4 | 62 ± 4
C=C(C)C(=C)F.FCC1=C(S)C1 | CC1=C(F)C[C@@]2(CF)C[C@@]2(S)C1 | -293 ± 4 | 69 ± 4
C/C=C(\F)N=O.C=C(C)C=O | C[C@@H]1C(F)=NOC[C@]1(C)C=O | -173 ± 3 | 82 ± 3
Cl/N=C/C1OO1.N#C/C=N\C=O | N#C[C@@H]1N=CO[C@@H](C2OO2)N1Cl | -83 ± 4 | 90 ± 4
CC(=O)/N=C/S.O=c1o[nH]nc1Cl | CC1=N[C@@H](S)O[C@]2(ONN=C2Cl)O1 | 8 ± 4 | 90 ± 4
C=C(F)N=C=O.N#CC1(S)CO1 | O=C1N=C(F)CC(C2(S)CO2)=N1 | -103 ± 4 | 95 ± 4
CC(=O)/N=C/S.O=c1o[nH]nc1Cl | CC1=N[C@@H](S)N2NOC(=O)[C@@]2(Cl)O1 | -6 ± 4 | 109 ± 4
BC(C)=C=C=C.C#CCSN=C | BC1(C)C#CCC=C1CSN=C | -92 ± 4 | 112 ± 4
C=C(N)C(C)F.C=C/C(N)=C/C | C[C@@H]1C(N)=CCC[C@@]1(N)[C@@H](C)F | -155 ± 4 | 117 ± 4
C=C(F)N=C=O.N#CC1(S)CO1 | O=C1N=C(F)CN=C1C1(S)CO1 | -84 ± 4 | 139 ± 4
C#C/C=C(\C)F.C1=CNCCC1 | C[C@@]1(F)C=C=C[C@H]2NCCC[C@H]21 | -40 ± 4 | 162 ± 9